Hydrogen transfer between molecules, calculated barrier and reaction energy (electronic energies, gas phase; relative to the pair in contact; products in contact)

(barrier, reaction energy; eV)
- N[SiH2]Cl.[NH4+] → N.[NH3+][SiH2]Cl: 0.14 ± 0.01, 0.07 ± 0.01
- COC[SiH2]Cl.O=[N+]=O → C=[O+]C[SiH2]Cl.O=[NH+][O-]: 0.34 ± 0.09, -1.02 ± 0.09
- Cl[SiH2]C1CC1.[OH-] → Cl[SiH2]C1[CH-]C1.O: 0.37 ± 0.02, 0.33 ± 0.02
- C=C[SiH2]Cl.C=[OH+] → CO.[CH2+]/C=[SiH]\Cl: 0.18 ± 0.02, -0.29 ± 0.02
- C[O-].Cl[SiH2]C1CC1 → CO.Cl[SiH2][C-]1CC1: 0.11 ± 0.02, 0.03 ± 0.02
- Fc1ccc([SiH2]Cl)cc1.[OH-] → Fc1[c-]cc([SiH2]Cl)cc1.O: 0.05 ± 0.03, -0.22 ± 0.03
- C[S-].O[SiH2]Cl → CS.[O-][SiH2]Cl: 0.08 ± 0.02, 0.04 ± 0.02
- OB(O)[SiH2]Cl.[C-]#N → C#N.[O-]B(O)[SiH2]Cl: 0.06 ± 0.02, -0.21 ± 0.02
- C=CC[SiH2]Cl.[NH4+] → C[CH+]C[SiH2]Cl.N: 0.87 ± 0.02, 0.85 ± 0.02
- Cl[SiH2]c1ccco1.[NH4+] → Cl[SiH2]C1=[O+]CC=C1.N: 1.10 ± 0.03, 0.97 ± 0.02
- Cl[SiH2]c1ccco1.[NH4+] → Cl[SiH2]C1C=CC=[O+]1.N: 0.86 ± 0.02, 0.78 ± 0.02
- COC[SiH2]Cl.[OH-] → CO[CH-][SiH2]Cl.O: 0.11 ± 0.02, -0.32 ± 0.02